Easiest reactions found, calculated (electronic energies, gas phase; products apart; ±1.7 kJ/mol)

Start: CO[C@H]1C(=O)[C@]1(C)[C@H](C)O
→ CO/C=C(\C)C(C)O.[C-]#[O+]: Ea = 146 kJ/mol   ΔE = -96 kJ/mol  (retro-[2+1] cycloaddition)
→ CC=O.COC1C(C)=C1O: Ea = 182 kJ/mol   ΔE = 112 kJ/mol  (loss of acetaldehyde)